Computed reactions, easiest found (gas phase, no zero-point energy; reactants and products apart; closed-shell steps only)

product, barrier, reaction energy (kcal/mol)

C=C=CC1CCNC=CO1
C=C1C=CCCNC1C=O	33 ± 1	-29 ± 1
C=C[C@@H]1[C@@H]2C[C@H]1NC=CO2	46 ± 2	-11 ± 1
C=C=CC(C=C)OCC=N	65 ± 1	15 ± 1

---

CC/N=C(Cl)/N=C(\C)CC
C=C(CC)N=C=NCC.Cl	31 ± 1	20 ± 1
C=C(CC)/N=C(/Cl)NCC	33 ± 1	6 ± 1
C/C=C(/C)N=C=NCC.Cl	36 ± 1	18 ± 1
CCN/C(Cl)=N\C1(C)CC1	52 ± 1	15 ± 1
CCC1CN(CC)C(Cl)=N1	75 ± 2	-5 ± 1

---

C/C(Cl)=C/CF.S=c1ncccs1
C[C@@](Cl)(/C=C/F)[C@H]1C=CSC(=S)N1	31 ± 1	-23 ± 1
C=C(Cl)[C@@H](CF)[C@@H]1CC=NC(=S)S1	32 ± 1	-11 ± 1
C[C@@]1(Cl)[C@H]2C=CN(C(=S)S2)[C@@H]1CF	33 ± 1	-13 ± 1
C[C@@](Cl)(/C=C/F)S[C@@H]1N=CC=CS1	34 ± 1	-5 ± 1
C=C(Cl)[C@@H](CF)[C@@H]1C=NC(=S)SC1	37 ± 1	-13 ± 1
C[C@@](Cl)(/C=C/F)[C@@]1(S)N=CC=CS1	37 ± 1	-8 ± 1
C[C@@]1(Cl)[C@@H]2C=CSC(=N2)S[C@@H]1CF	37 ± 1	17 ± 1
C[C@@](Cl)(/C=C/F)[C@H]1CC=NC(=S)S1	38 ± 1	-14 ± 1
C[C@@]1(Cl)[C@H]2C=CSC(=N2)S[C@@H]1CF	39 ± 1	18 ± 1
C[C@@](Cl)(/C=C/F)[C@@H]1C=NC(=S)SC1	40 ± 1	-13 ± 1
C[C@@](Cl)(/C=C\F)[C@H]1CC=NC(=S)S1	41 ± 1	-12 ± 1

---

C/C(Cl)=C1\CNNC1S
C/C(Cl)=C1\CN[NH2+]C1[S-]	32 ± 1	20 ± 1

---

CC[C@@H]1O[C@H](O)O[C@@H]1C
CC[C@H](OC=O)[C@@H](C)O	42 ± 1	-5 ± 1
CC[C@H](O)[C@@H](C)OC=O	42 ± 1	-5 ± 1
C/C=C/C(C)OC(O)O	70 ± 1	11 ± 1
CCC(C)C=O.O=CO	73 ± 1	3 ± 1
CCCC(C)OC(=O)O	96 ± 1	-22 ± 1

---

C[C@@]1(Cl)O[C@H](N)CC[C@H]1O
C[C@]1(Cl)C=CC[C@@H](N)O1.O	71 ± 1	15 ± 1
C=C(Cl)[C@H](O)CC[C@@H](N)O	80 ± 1	18 ± 1
C[C@@](O)(Cl)[C@@H]1CC[C@@H](N)O1	90 ± 1	-2 ± 1